Isomers by computed energy, kcal/mol (gas phase, electronic energies; best shapes found)

C=C1O[C@@H](C)C[C@]1(S)OCC  0.0
C/C=C/[C@@]1(OCC)S[C@]1(C)O  2.6 ± 0.8
C=C(O)C(S)(/C=C/C)OCC  10.8 ± 0.8

C/[O+]=C1\OCC1(C)O  0.0
COC(=O)C1(C)C[OH+]1  4.2 ± 0.3
COCC(C)(O)C#[O+]  7.3 ± 0.3
COC(C)(C#[O+])CO  9.0 ± 0.3
C[OH+]C(=O)C1(C)CO1  18.5 ± 0.3

N=C1OCC[C@@H]1[C@H](Cl)C[SiH3]  0.0
[SiH3]C[C@@H](Cl)[C@@H]1C=NOCC1  40.6 ± 0.7
C=C[C@@H](CN=O)[C@H](Cl)C[SiH3]  66.6 ± 0.7

C[C@@]1(CCl)C[C@@H]2CC[C@@]1(N)O2  0.0
C[C@@H](CCl)C[C@@H]1CCC(=N)O1  2.0 ± 0.8
CC[C@H]1C[C@@](C)(CCl)C(=N)O1  2.0 ± 0.8
C[C@@]1(CCl)C[C@@H](O)CCC1=N  3.7 ± 0.8
C[C@@]1(CCl)C[C@@H](O)CC=C1N  5.7 ± 0.8